Easiest reactions found, calculated (electronic energies, gas phase; products apart; closed-shell steps only; machine-learned potential, ±0.4 kcal/mol)

reaction, barrier, reaction energy (kcal/mol)
C=CCC(=N)ON >> C=CC.N#CON  57.2  30.8
C=CCC(=N)ON >> CC1CC(=N)ON1  60.4  -14.0
C=CCC(=N)ON >> NOC1=NCCC1  92.0  -12.3
C=C1CC=C1OC=O >> C=C1CCC1=O.[C-]#[O+]  46.3  -6.5
C=C1CC=C1OC=O >> C=C1CC(C=O)C1=O  51.4  -7.1
C=C1CC=C1OC=O >> C=C1CC=C1O.[C-]#[O+]  62.3  7.2
C=C1CC=C1OC=O >> C1C2=C3O[C@H]1O[C@@H]3C2  80.2  59.5
C=C1CC=C1OC=O >> C=C1C=CC1.O=C=O  81.4  -17.0
C=C1CC=C1OC=O >> C=C1C2=CC12.O=CO  83.7  68.5
C=C1CC=C1OC=O >> CC1=CC=C1OC=O  86.3  33.6